Calculated reactions, lowest barriers found (electronic energies, gas phase; reactants and products apart; closed-shell steps only; machine-learned potential)

**C/C(=C\N=O)C1=C(O)CS1**

| product | reaction energy (kcal/mol) | barrier (kcal/mol) |
|---|---|---|
| C/C(CN=O)=C1\SCC1=O | -8.8 ± 0.7 | 25.9 ± 0.7 |
| C=C(O)C(=S)/C(C)=C/N=O | -2.1 ± 0.7 | 31.4 ± 2.1 |
| C=C(/C=[NH+]/[O-])C1=C(O)CS1 | 0.2 ± 0.7 | 37.8 ± 0.7 |
| C/C(=C\N=O)C1SCC1=O | -7.4 ± 0.7 | 67.6 ± 0.7 |
| CSC(=C=O)/C(C)=C/N=O | -5.7 ± 0.7 | 81.1 ± 0.7 |

**C=C(O)NCl.C=NOC(N)F**

| product | reaction energy (kcal/mol) | barrier (kcal/mol) |
|---|---|---|
| NC(F)ONCC/C(O)=N/Cl | -34.1 ± 0.8 | 19.2 ± 0.8 |

**C[C@@H]1NCC[C@](F)([C@H](C)Br)O1**

| product | reaction energy (kcal/mol) | barrier (kcal/mol) |
|---|---|---|
| Br.C=C[C@@]1(F)CCN[C@@H](C)O1 | 21.3 ± 0.8 | 58.8 ± 0.8 |
| C[C@@H]1[NH2+]C[CH-][C@](F)([C@H](C)Br)O1 | 64.6 ± 0.8 | 71.9 ± 0.8 |
| C=CO[C@](F)(CCN)[C@H](C)Br | 24.9 ± 0.8 | 75.1 ± 0.8 |
| C[C@H](Br)/C(F)=C\CN[C@@H](C)O | 24.2 ± 0.8 | 87.2 ± 0.8 |
| C.C[C@H](Br)[C@@]1(F)CCN=CO1 | 11.2 ± 0.8 | 96.6 ± 0.8 |
| CC(=O)NCC[C@H](F)[C@H](C)Br | -9.6 ± 0.8 | 100.5 ± 2.1 |

**C=C(OC)C1=NNO1.COC(C)(O)S**

| product | reaction energy (kcal/mol) | barrier (kcal/mol) |
|---|---|---|
| CO[C@@](C)(S)O[C@@](C)(OC)C1=NNO1 | -11.8 ± 1.0 | 41.5 ± 1.0 |
| CO[C@@H](CO[C@](C)(S)OC)C1=NNO1 | -7.5 ± 1.0 | 65.7 ± 1.0 |

**CC(O)=C=N.S[C@@]12CC[C@@H]1O2**

| product | reaction energy (kcal/mol) | barrier (kcal/mol) |
|---|---|---|
| CC([O-])=C=[NH2+].S[C@@]12CC[C@@H]1O2 | 7.0 ± 0.8 | 8.4 ± 0.8 |

**BN1CC1(O)C=C**

| product | reaction energy (kcal/mol) | barrier (kcal/mol) |
|---|---|---|
| B/[N+]([CH2-])=C(/O)C=C | 26.0 ± 2.1 | 37.2 ± 2.1 |
| B/[N+]([CH2-])=C(\O)C=C | 29.4 ± 2.1 | 39.0 ± 2.1 |
| OC12CCBN1C2 | -13.4 ± 0.5 | 47.8 ± 0.5 |
| B/N=C\C(O)=C/C | -20.4 ± 0.5 | 59.0 ± 2.1 |

**CC#CCCC(O)S**

| product | reaction energy (kcal/mol) | barrier (kcal/mol) |
|---|---|---|
| CC#CCCC=S.O | 13.6 ± 0.6 | 38.9 ± 0.6 |
| CC#CCCC=O.S | 11.9 ± 0.6 | 49.9 ± 0.6 |
| C/C=C1\CCC(S)O1 | -22.6 ± 0.6 | 64.4 ± 0.6 |
| CC#CC/C=C/S.O | 15.3 ± 0.6 | 72.6 ± 0.6 |
| CC#CCC.OC=S | 10.7 ± 0.6 | 75.7 ± 0.6 |

**C=NP(N)C(Cl)CO**

| product | reaction energy (kcal/mol) | barrier (kcal/mol) |
|---|---|---|
| NP1NCOCC1Cl | -9.6 ± 0.6 | 50.7 ± 0.6 |
| C=NP(N)C(=C)Cl.O | 14.7 ± 0.6 | 69.2 ± 0.6 |
| C=CCl.C=NP(N)O | 4.0 ± 0.6 | 73.0 ± 0.6 |
| C=NP=N.OCCCl | 30.5 ± 0.6 | 90.2 ± 0.6 |
| C=NP(N)CCl.C=O | 23.6 ± 0.6 | 97.9 ± 0.6 |

**C/C=C(\Cl)C(C)CC**

| product | reaction energy (kcal/mol) | barrier (kcal/mol) |
|---|---|---|
| C/C=C(\Cl)CC.C=C | 27.2 ± 0.6 | 59.7 ± 0.6 |
| C/C=C(/Cl)CC.C=C | 28.6 ± 0.6 | 61.2 ± 0.6 |
| CC=C=C(C)CC.Cl | 30.2 ± 0.6 | 65.8 ± 0.6 |
| CC[C@@]1(Cl)CC[C@H]1C | 3.1 ± 0.6 | 107.0 ± 0.6 |

**CNC(CN)CSC**

| product | reaction energy (kcal/mol) | barrier (kcal/mol) |
|---|---|---|
| CN.CS/C=C/CN | 20.3 ± 0.6 | 67.8 ± 0.6 |
| C/N=C/CSC.CN | 17.3 ± 0.6 | 77.4 ± 2.1 |
| C/N=C/CCN.CS | 16.3 ± 0.6 | 79.5 ± 0.6 |
| C=N.CNCCSC | 25.1 ± 0.6 | 99.0 ± 0.6 |
| C/N=C/CN.CSC | 16.8 ± 0.6 | 102.4 ± 0.6 |

**BC(=O)NO**

| product | reaction energy (kcal/mol) | barrier (kcal/mol) |
|---|---|---|
| BNO.[C-]#[O+] | -22.4 ± 0.3 | 9.6 ± 0.4 |
| O=C1BN1O.[H][H] | 24.0 ± 0.4 | 58.8 ± 0.6 |
| B=C(O)NO | 44.4 ± 0.4 | 78.4 ± 2.0 |

**CCCSCC(N)N**

| product | reaction energy (kcal/mol) | barrier (kcal/mol) |
|---|---|---|
| CCCSCC=N.N | 12.8 ± 0.6 | 56.5 ± 0.6 |
| CCCSC(N)CN | 2.8 ± 0.6 | 73.0 ± 0.6 |
| CCC.NC(=[NH2+])C[S-] | 19.4 ± 0.6 | 76.5 ± 0.6 |
| CCCNC(N)CS | 4.7 ± 0.6 | 79.9 ± 0.6 |
| C/C=C\S.CC(N)N | 21.3 ± 0.6 | 87.9 ± 2.1 |